Isomers by computed energy, kJ/mol (gas phase, electronic energies; best shapes found; ±3 kJ/mol)

| isomer | energy |
|---|---|
| C[C@H]1C(=O)NC(=O)[C@@H]1C | 0 |
| C[C@H]1C(=O)N=C(O)[C@@H]1C | 70 |
| CCC(C)C(=O)N=C=O | 84 |
| CC1=C(O)N=C(O)C1C | 138 |
| C=C[C@@H](C)[C@@H](O)N=C=O | 169 |
| C/C=C(/C)C(O)N=C=O | 172 |
| CC(=C=O)C(C)C(=N)O | 195 |

| isomer | energy |
|---|---|
| CCNCC(O)(F)Cl | 0 |
| CCOC(F)(Cl)CN | 9 |
| CCO[C@H](F)[C@@H](N)Cl | 12 |